[3,3] sigmatropic shift, calculated (electronic energies, gas phase)

(reaction energy, barrier; kJ/mol)
C=C(C)CC(N)(C=S)N=S | C=C(C)CS/N=C(\N)C=S | -144 ± 9 | 45 ± 9
C=CC1COCN=C1N=S | C1=NCOC/C=C/CSN=1 | -52 ± 9 | 88 ± 9
C=C=NC(F)(S)C=C | N#CCC/C=C(\F)S | -128 ± 2 | 94 ± 2
C=C1SSC2=CC12 | S=C1C[C@@H]2C(=S)[C@H]12 | -50 ± 2 | 147 ± 9
C=CSC(=C\O)/C=C/S | OC=C=CC(S)CC=S | 88 ± 3 | 168 ± 3
C=CC(=O)C(N=O)C(=C)C | C=C(C)/C=N\OCC=C=O | -30 ± 3 | 175 ± 3